Computed reactions and their energies (gas phase, no zero-point energy; products apart; closed-shell steps only; from a machine-learned potential)

reactant: C=Cc1c[pH:1][cH:2]c1C
product: C=CC1=C(C)[CH2:2][P:1]=C1
bonds: broken P1-H3; formed C2-H3
reaction energy: -3.1 ± 0.6 kcal/mol

reactant: Cc1c([CH:2]=[CH2:1])[cH:3][pH][cH:4]1
product: CC1=C2[C@@H:2]3[CH2:1][C@H:4]1P[C@H:3]23
bonds: formed C1-C4, C2-C3
reaction energy: 76.6 ± 2.1 kcal/mol


reactant: C[C@H](Cl)[C@H](C(N=[CH2:1])=[NH:2])N(C)C
product: C[C@H](Cl)[C@H](C1=N[CH2:1][NH:2]1)N(C)C
bonds: formed C1-N2
reaction energy: 9.2 ± 0.8 kcal/mol

reactant: C=NC(=[NH:1])[C@@H:2]([C@H](C)Cl)N(C)C
product: C=N/C([NH2:1])=[C:2](/C(C)Cl)N(C)C
bonds: broken C2-H3; formed N1-H3
reaction energy: 4.7 ± 0.8 kcal/mol


reactant: C=C1CC2=C1[CH2:1][NH:2]2
product: C=C1CC(=[NH:2])C1=[CH2:1]
bonds: broken C1-N2
reaction energy: -55.2 ± 0.5 kcal/mol

reactant: C=[C:1]1C2=C(NC2)[CH2:2]1
product: C=[C:1]=C1CNC1=[CH2:2]
bonds: broken C1-C2
reaction energy: -33.4 ± 0.5 kcal/mol

reactant: C=C1[CH2:1][C:2]2=[C:3]1CN2
product: C=C1[CH2:1][C:3]12CN[C:2]2
bonds: broken C1-C2; formed C1-C3
reaction energy: 5.2 ± 0.5 kcal/mol

reactant: C1C2=[C:3](CN2)[C:2]1=[CH2:1]
product: C(C1=[CH:3]CN1)[C:2]#[CH:1]
bonds: broken C1-H4, C2-C3; formed C3-H4
reaction energy: -26.1 ± 0.5 kcal/mol

reactant: C=C1[CH2:1][C:2]2=[C:3]1C[NH:4]2
product: C=C1[CH2:1][C:3]12C[N:4]=[CH:2]2
bonds: broken C1-C2, N4-H5; formed C1-C3, C2-H5
reaction energy: -26.1 ± 0.5 kcal/mol

reactant: C1NC2=C1C(=[CH2:1])[CH2:2]2
product: C1NC2=C1C([CH3:1])=[CH:2]2
bonds: broken C2-H3; formed C1-H3
reaction energy: 21.0 ± 0.5 kcal/mol


reactant: C/[CH:1]=C(/CON)[NH:2][NH:3][CH3:4]
product: C[CH2:1]C(CON)=[NH:2].[NH:3]=[CH2:4]
bonds: broken N2-N3, C4-H5; formed C1-H5
reaction energy: -8.0 ± 0.6 kcal/mol


reactant: COC1([CH:1]([OH:2])[N:3](C)CO)CC1
product: COC1([CH:1]=[O:2])CC1.C[NH:3]CO
bonds: broken C1-N3, O2-H4; formed N3-H4
reaction energy: 14.2 ± 0.8 kcal/mol

reactant: COC1(C(O)[N:1](C)[CH2:2][OH:3])CC1
product: COC1(C(O)[NH:1]C)CC1.[CH2:2]=[O:3]
bonds: broken N1-C2, O3-H4; formed N1-H4
reaction energy: 18.6 ± 0.8 kcal/mol

reactant: CN(CO)C(O)[C:2]1(O[CH3:1])C[CH2:3]1
product: CN(CO)C(O)[C-:2](C[CH3:3])[O+]=[CH2:1]
bonds: broken C1-H4, C2-C3; formed C3-H4
reaction energy: 43.2 ± 0.8 kcal/mol

reactant: CO[C:1]1(C(O)N(C)CO)[CH2:2][CH2:3]1
product: CO/[C:1](C(O)N(C)CO)=[CH:3]/[CH3:2]
bonds: broken C1-C2, C3-H4; formed C2-H4
reaction energy: -5.8 ± 0.8 kcal/mol

reactant: COC1([CH:1](O)[N:2](C)[CH2:3]O)CC1
product: C/[N:2]=[CH:3]/O.COC1([CH2:1]O)CC1
bonds: broken C1-N2, C3-H4; formed C1-H4
reaction energy: 9.5 ± 0.8 kcal/mol


reactant: C[C:2]1=N[C:3](=O)[N:4](C)C1=[CH2:1]
product: C[C:2]1(N=[C:3]=O)/C(=[N:4]/C)[CH2:1]1
bonds: broken C3-N4; formed C1-C2
reaction energy: 46.4 ± 0.6 kcal/mol

reactant: C=C1[C:1](C)=N[C:2](=O)[N:3]1[CH3:4]
product: C=C([CH:1](C)N=[C:2]=O)[N:3]=[CH2:4]
bonds: broken C2-N3, C4-H5; formed C1-H5
reaction energy: 27.0 ± 0.6 kcal/mol

reactant: C=[C:1]1N(C)C(=O)N=[C:2]1[CH3:3]
product: C=[CH:1]N(C)C(=O)N=[C:2]=[CH2:3]
bonds: broken C1-C2, C3-H4; formed C1-H4
reaction energy: 38.9 ± 0.6 kcal/mol

reactant: CC1=NC(=O)[N:2](C)C1=[CH2:1]
product: CC1=NC(=O)[NH+:2](C)C1=[CH-:1]
bonds: broken C1-H3; formed N2-H3
reaction energy: 73.2 ± 0.6 kcal/mol